Isomers, calculated energies in kJ/mol (gas phase, electronic energies; best shapes found; from a machine-learned potential)

FC12CCNC=C1CNN2  0
CC1=CNCCC1(F)N=N  32 ± 3
C[C@]12C=NCC[C@@]1(F)N2N  101 ± 3

---

CPO/N=C/N1CC1  0
CP/C(=N\O)N1CC1  20 ± 2
CP/C=N/CCN=O  42 ± 2
CP1C(N2CC2)N1O  81 ± 2
CP(CN1CC1)#[N+][O-]  86 ± 9
CPC(N=O)N1CC1  100 ± 2
CP1C(N2CC2)[NH+]1[O-]  140 ± 2
C=[N+]1CO[N-]C1PC  210 ± 9

---

F[SiH2]C(Cl)/C=C(\F)Br  0
FC(F)(Br)/C=C/[SiH2]Cl  18 ± 2
FC(F)=CC(Cl)[SiH2]Br  42 ± 2
FC(F)(Br)[C@H]1[SiH2][C@@H]1Cl  213 ± 2

---

C=CCCC(O)=S  0
C[C@H]1C[C@H]1C(O)=S  11 ± 2
O=C(S)CC1CC1  16 ± 2
C=CC/C=C(\O)S  63 ± 2
C=CC/C=C(/O)S  68 ± 2
O[C@]1(S)C[C@H]2C[C@H]21  109 ± 2